Reactions found by calculation (gas phase, electronic energies; products apart, ions in contact; from a machine-learned potential)

O=C=CC([NH2:1])=[O:2] → O=C=CC(=[NH:1])[OH:2] ([1,3] hydrogen shift): broken N1-H3; formed O2-H3; barrier 45.2 ± 0.4 kcal/mol   energy change 11.6 ± 0.4 kcal/mol

NC(=[O:1])[CH:2]=C=O → NC([OH:1])=[C:2]=C=O ([1,3] hydrogen shift): broken C2-H3; formed O1-H3; barrier 51.4 ± 0.5 kcal/mol   energy change 20.7 ± 0.4 kcal/mol

O=C=[CH:1][C:2](=O)[NH2:3] → O=C=[C:1]=[C:2]=O.[NH3:3] (loss of ammonia): broken C1-H4, C2-N3; formed N3-H4; barrier 60.0 ± 0.4 kcal/mol   energy change 23.3 ± 0.4 kcal/mol

O=C=[CH:3][C:2](=O)[NH2:1] → O=C=[CH2:3].O=[C:2]=[NH:1] (loss of isocyanic acid): broken N1-H4, C2-C3; formed C3-H4; barrier 62.0 ± 0.4 kcal/mol   energy change 18.1 ± 0.4 kcal/mol

O=[C:2]=[CH:1]C([NH2:3])=[O:4] → O=[C:2]1[CH2:1]C(=[NH:3])[O:4]1 (rearrangement): broken N3-H5; formed C1-H5, C2-O4; barrier 98.2 ± 0.5 kcal/mol   energy change 7.9 ± 0.4 kcal/mol

NC(=O)[CH:1]=C=[O:2] → NC(=O)[C:1]#C[OH:2] (rearrangement): broken C1-H3; formed O2-H3; barrier 98.3 ± 0.4 kcal/mol   energy change 35.4 ± 0.4 kcal/mol

CPCC(N=[O:1])/C(=C(\N)Cl)[NH2:2] → CPCC([N-][OH:1])C(C(=[NH2+])Cl)=[NH:2] ([1,5] hydrogen shift): broken N2-H3; formed O1-H3; barrier 36.3 ± 2.1 kcal/mol   energy change 29.0 ± 2.1 kcal/mol

CPCC(N=O)/C(N)=[C:1](\N)[Cl:2] → CPCC(N=O)C(N)=[C:1]=[NH2+].[Cl-:2] (dissociation): broken C1-Cl2; barrier 41.5 ± 0.8 kcal/mol   energy change 31.5 ± 0.8 kcal/mol

CPC[CH:1](/C(N)=C(\N)Cl)[N:2]=O → CPC/[C:1](=C(\N)C(=[NH2+])Cl)[NH:2][O-] ([1,2] hydrogen shift): broken C1-H3; formed N2-H3; barrier 47.8 ± 0.8 kcal/mol   energy change -9.1 ± 0.8 kcal/mol

CPC[CH:1](N=O)/[C:2](=C(\N)Cl)[NH2:3] → CPC[CH2:1]N=O.NC(Cl)=[C:2]=[NH:3] (fragmentation): broken C1-C2, N3-H4; formed C1-H4; barrier 111.3 ± 0.8 kcal/mol   energy change 43.6 ± 0.8 kcal/mol